Calculated reactions (gas phase, electronic energies; closed-shell steps only)

reactant: CPCC[C:1]1(CN)[CH2:2][NH:3]1
product: CPCC[CH:1](CN)[N:3]=[CH2:2]
bonds: broken C1–C2, N3–H4; formed C1–H4
barrier: 76.9 ± 0.6 kcal/mol

reactant: C[PH:1][CH2:2][CH2:3]C1(CN)CN1
product: C[P:1]=[CH2:2].NCC1([CH3:3])CN1
bonds: broken P1–H4, C2–C3; formed C3–H4
barrier: 87.9 ± 2.1 kcal/mol

reactant: CPC[CH2:1][C:2]1(CN)C[NH:3]1
product: CPC[CH3:1].NC[C:2]1=[N:3]C1
bonds: broken C1–C2, N3–H4; formed C1–H4
barrier: 105.7 ± 0.6 kcal/mol